Calculated relative energies of isomers, kJ/mol (gas phase, no zero-point energy; best shapes found; ±3 kJ/mol)

CC[C@]1(C)C[C@]1(C)[C@H](C)PCl  0
CC[C@](C)(CCl)[C@]1(C)P[C@H]1C  44
C=C([C@H](C)P)[C@](C)(CC)CCl  59

C=C(C=O)C(C)C(C)=S  0
CC1=C2CO[C@H]2S[C@H]1C  88
CC(=S)C(C)C1=COC1  121
C=C(S)C(C)C1=COC1  138
C[C@H]1C2=CO[C@H]2[C@@]1(C)S  240